Computed reactions, easiest found (gas phase, no zero-point energy; products apart; closed-shell steps only)

CC1=NC12CC2=O

| product | barrier (kcal/mol) | reaction energy (kcal/mol) |
|---|---|---|
| C=C([O-])C1=[N+]=C1C | 17 ± 1 | 15 ± 1 |
| C=C1C(=O)N=C1C | 31 ± 2 | -50 ± 1 |
| C=C=NC1=C(O)C1 | 50 ± 1 | 9 ± 1 |

CB1COC(=S)C1

| product | barrier (kcal/mol) | reaction energy (kcal/mol) |
|---|---|---|
| C=C1OCB(C)S1 | 32 ± 1 | -13 ± 1 |
| C[BH-](C=O)CC#[S+] | 44 ± 1 | 44 ± 1 |
| CB1C=C(S)OC1 | 50 ± 1 | -3 ± 1 |
| C/B=C/C(=S)OC | 57 ± 1 | 37 ± 1 |
| CB(C=C=S)CO | 64 ± 1 | 13 ± 1 |

FC(F)(F)O[C@H]1[C@H]2[C@@H]1[C@@H]2C(F)(F)F

| product | barrier (kcal/mol) | reaction energy (kcal/mol) |
|---|---|---|
| FC(F)(F)/C=C\C=C\OC(F)(F)F | 45 ± 1 | -25 ± 1 |
| FC(F)(F)O[C][C@H]1C[C@@H]1C(F)(F)F | 58 ± 1 | 23 ± 1 |
| FC(F)=C[C@H]1[C@@H](F)[C@@H]1OC(F)(F)F | 87 ± 1 | 4 ± 1 |

N#C[C@H]1O[C@H]2C[C@@H]12

| product | barrier (kcal/mol) | reaction energy (kcal/mol) |
|---|---|---|
| N#C/C=C\CC=O | 39 ± 2 | -37 ± 1 |
| N#C/C=C/CC=O | 45 ± 1 | -36 ± 1 |
| C=C[C@H]1O[C@@H]1C#N | 62 ± 2 | -11 ± 1 |
| C1=CC1.N#CC=O | 68 ± 2 | 33 ± 1 |
| N=C=COC1C=C1 | 83 ± 1 | 45 ± 1 |

O=C(CO)N1COC(Br)S1

| product | barrier (kcal/mol) | reaction energy (kcal/mol) |
|---|---|---|
| O[C@]1(N2CO[C@@H](Br)S2)CO1 | 55 ± 1 | 30 ± 1 |
| BrC1OCNS1.C=O.[C-]#[O+] | 63 ± 1 | 31 ± 1 |
| OC/C(O)=N/COC(=S)Br | 68 ± 1 | 2 ± 1 |
| O/C=C(/O)N1COC(Br)S1 | 75 ± 1 | 31 ± 1 |
| [O-]/C(=C\O)[NH+]1COC(Br)S1 | 75 ± 1 | 49 ± 1 |
| OCC1=NCOC(Br)SO1 | 82 ± 2 | 18 ± 1 |
| C=O.O=CN1COC(Br)S1 | 102 ± 1 | 24 ± 1 |

O=C=C1CC2CN1S(=O)O2

| product | barrier (kcal/mol) | reaction energy (kcal/mol) |
|---|---|---|
| O=C1OSOC2CN=C1C2 | 14 ± 1 | 0 ± 1 |
| O=C1N2C[C@H]3C[C@@]12OSO3 | 45 ± 1 | 25 ± 1 |
| O=C=C1C=CCN1S(=O)O | 62 ± 1 | 0 ± 1 |
| O=CC12CC3OS(=O)N1C32 | 94 ± 2 | 15 ± 1 |

C#CC[C@H]1[C@@H]2[C@H](N)[C@H]12

| product | barrier (kcal/mol) | reaction energy (kcal/mol) |
|---|---|---|
| C#CC[C@H]1C[C@@H]1C=N | 38 ± 1 | -25 ± 1 |

C#C[C@H](C(=N)[C@H](C)N)N(C)N

| product | barrier (kcal/mol) | reaction energy (kcal/mol) |
|---|---|---|
| C=C=CC(=N)C(C)N.CN=N | 37 ± 1 | 9 ± 1 |
| C#C/C(=C(\N)C(C)N)N(C)N | 61 ± 1 | -5 ± 1 |
| C=C1N=C([C@H](C)N)[C@@H]1N(C)N | 88 ± 1 | -8 ± 1 |

C[C@@]1(Cl)[C@H]2N[C@@]21C

| product | barrier (kcal/mol) | reaction energy (kcal/mol) |
|---|---|---|
| CC(=N)/C=C(\C)Cl | 34 ± 1 | -38 ± 1 |
| C/C(Cl)=C(/C)C=N | 35 ± 1 | -38 ± 1 |
| C=C1[C@H]2N[C@@]12C.Cl | 42 ± 1 | 30 ± 1 |

CS[C@@H]1[C@@H]2[C@@H](Cl)[C@H]12

| product | barrier (kcal/mol) | reaction energy (kcal/mol) |
|---|---|---|
| CS/C=C/C=C/Cl | 43 ± 1 | -27 ± 1 |

CC[C@@H]1[C@H]2[C@@H](CC(C)=O)[C@@H]12

| product | barrier (kcal/mol) | reaction energy (kcal/mol) |
|---|---|---|
| C=C(O)C[C@@H]1[C@@H]2[C@@H](CC)[C@H]12 | 68 ± 1 | 11 ± 1 |

C1CC2=C(CN2)O1

| product | barrier (kcal/mol) | reaction energy (kcal/mol) |
|---|---|---|
| C=C1OCCC1=N | 30 ± 1 | -45 ± 1 |
| O=C1CNC12CC2 | 38 ± 2 | -23 ± 1 |
| C1C[C@H]2N3C[C@]23O1 | 63 ± 1 | -3 ± 1 |